Lowest calculated barriers found (gas phase, electronic energies; reactants and products apart; machine-learned potential, ±0.7 kcal/mol)

# C=Cn1oo[nH]c(=O)o1.OC1ON=C1S
- O=c1[nH]oon(CCN2OC(O)C2=S)o1: energy change -29.7 kcal/mol   barrier 25.1 kcal/mol  (addition)
- O=C1NOON(CCN2OC(O)=C2S)O1: energy change -12.1 kcal/mol   barrier 39.5 kcal/mol  (addition)
# Cl.FCc1ccccc1
- FCC1(Cl)C=CCC=C1: energy change +15.0 kcal/mol   barrier 44.9 kcal/mol  (addition)
- FCC1=CC=CCC1Cl: energy change +13.2 kcal/mol   barrier 48.0 kcal/mol  (addition)
- FCC1(Cl)C=CC=CC1: energy change +15.2 kcal/mol   barrier 48.3 kcal/mol  (addition)
- FCC1=CC=CC(Cl)C1: energy change +13.6 kcal/mol   barrier 48.3 kcal/mol  (addition)
- FCC1=CC(Cl)CC=C1: energy change +14.6 kcal/mol   barrier 48.5 kcal/mol  (addition)
- FC[C@H]1C=C[C@H](Cl)C=C1: energy change +16.2 kcal/mol   barrier 48.8 kcal/mol  (addition)
- FCC1=CCC(Cl)C=C1: energy change +14.5 kcal/mol   barrier 49.7 kcal/mol  (addition)
- FC[C@@H]1C=CC=C[C@H]1Cl: energy change +14.9 kcal/mol   barrier 49.7 kcal/mol  (addition)
# C=[O+][O-].CC(=O)OC(=O)CS
- CC(=O)OC1(CS)OCOO1: energy change -48.8 kcal/mol   barrier -7.8 kcal/mol  ([3+2] cycloaddition)
- CC1(OC(=O)CS)OCOO1: energy change -47.7 kcal/mol   barrier -6.5 kcal/mol  ([3+2] cycloaddition)
- C=O.CC(=O)OC(=O)C[SH]=O: energy change -67.4 kcal/mol   barrier 5.0 kcal/mol  (substitution at oxygen)
- C=O.CC(=O)OC(=O)CSO: energy change -80.9 kcal/mol   barrier 7.4 kcal/mol
# CC(=O)OC(=O)CN(C)C.NN
- CN(C)CC(=O)OC(C)(O)NN: energy change -13.1 kcal/mol   barrier 29.2 kcal/mol  (addition)
- C.CN(C)CC(=O)OC(=O)NN: energy change -11.1 kcal/mol   barrier 70.4 kcal/mol
# CCN1C(=O)CC1(C)N
- CC/N=C(\O)CC(C)=N: energy change +5.2 kcal/mol   barrier 32.5 kcal/mol
- C=C(C)N.CCN=C=O: energy change +15.2 kcal/mol   barrier 34.8 kcal/mol  (retro-[2+2] cycloaddition)
- CCN1CC(N)CC1=O: energy change -10.8 kcal/mol   barrier 81.3 kcal/mol
- C=C.CC1(N)CC(=O)N1: energy change +25.2 kcal/mol   barrier 90.5 kcal/mol  (loss of ethylene)
# NC/N=C(\S)C=C(N)N
- N=C(N)/C=C(/S)NCN: energy change +3.4 kcal/mol   barrier 11.3 kcal/mol  ([1,5] hydrogen shift)
- N=C(N)CC(=S)NCN: energy change -11.9 kcal/mol   barrier 38.0 kcal/mol